Isomers, calculated energies in kJ/mol (gas phase, no zero-point energy; best shapes found; machine-learned potential, ±3 kJ/mol)

isomer,energy
C[C@@]12CCC[C@@H](NN1)N2,0
CC1(NN)CCCC=N1,44
C/C(CCCC=N)=N/N,58

---

isomer,energy
C=C=CCC(=O)C(C)(C)N,0
C=C=CCC(C)(O)C(C)=N,10
C=C=CC[C@@]1(O)C[C@]1(C)N,78